Calculated reaction energies (electronic energies, gas phase; reactants and products apart; closed-shell steps only)

reactant: O=[C:1]=[C:2]1COO1.OCC1([PH2:3])CS1
product: O=[CH:1][C@@:2]1([PH:3][C@@]2(CO)CS2)COO1
bonds: broken P3–H4; formed C1–H4, C2–P3
reaction energy: -43.2 ± 0.8 kcal/mol

---

reactant: FC(F)/[CH:1]=C\[O:2][CH2:3]C=[CH2:4]
product: FC(F)[CH:1](C=[O:2])[CH2:4]C=[CH2:3]
bonds: broken O2–C3; formed C1–C4
reaction energy: -17.8 ± 0.6 kcal/mol

reactant: FC(F)/C=[CH:1]\[O:2][CH2:3]C=[CH2:4]
product: C(=[CH2:3])[CH3:4].FC(F)C=[C:1]=[O:2]
bonds: broken C1–H5, O2–C3; formed C4–H5
reaction energy: 4.8 ± 0.6 kcal/mol

reactant: C=[CH:4][CH2:3][O:2]/C=[CH:1]\C(F)F
product: C=[C:4]=[CH2:3].FC(F)[CH2:1]C=[O:2]
bonds: broken O2–C3, C4–H5; formed C1–H5
reaction energy: 17.1 ± 0.7 kcal/mol

reactant: C=CCO/C=[CH:1]\[CH:2](F)[F:3]
product: C=CCOC=[C:1]=[CH:2]F.[FH:3]
bonds: broken C1–H4, C2–F3; formed F3–H4
reaction energy: 34.9 ± 0.6 kcal/mol

---

reactant: COC/[CH:1]=C/[O:2][CH2:3][CH2:4]CO
product: COC[CH2:1]C=[O:2].OC[CH:4]=[CH2:3]
bonds: broken O2–C3, C4–H5; formed C1–H5
reaction energy: 8.9 ± 0.4 kcal/mol

reactant: OCCCO/[CH:1]=C/[CH2:2][O:3][CH3:4]
product: OCCCO[CH2:1]C=[CH2:2].[O:3]=[CH2:4]
bonds: broken C2–O3, C4–H5; formed C1–H5
reaction energy: 12.8 ± 0.4 kcal/mol

reactant: COC/[CH:1]=[CH:2]/OCCC[OH:3]
product: COC[CH:1]1[CH2:2]OCCC[O:3]1
bonds: broken O3–H4; formed C1–O3, C2–H4
reaction energy: -6.2 ± 0.4 kcal/mol

reactant: COC/C=C/OC[CH2:1][CH2:2][OH:3]
product: COC/C=C/OC[CH3:1].[CH2:2]=[O:3]
bonds: broken C1–C2, O3–H4; formed C1–H4
reaction energy: 18.4 ± 0.4 kcal/mol

---

reactant: [SiH3]/[CH:1]=[CH:2]/[O:3]COc1ccccc1
product: [SiH3][C:1]#[CH:2].c1ccc(OC[OH:3])cc1
bonds: broken C1–H4, C2–O3; formed O3–H4
reaction energy: 24.3 ± 0.8 kcal/mol

---

reactant: OCC/[CH:1]=C/[O:2][CH2:3][OH:4]
product: OCC[CH2:1]C=[O:2].[CH2:3]=[O:4]
bonds: broken O2–C3, O4–H5; formed C1–H5
reaction energy: 4.9 ± 0.3 kcal/mol

reactant: OCC/C=C/[O:1][CH2:2][OH:3]
product: OCC/C=C/[OH:1].[CH2:2]=[O:3]
bonds: broken O1–C2, O3–H4; formed O1–H4
reaction energy: 14.2 ± 0.3 kcal/mol

reactant: OCO/[CH:1]=C/[CH2:2][CH2:3][OH:4]
product: OCO[CH2:1]C=[CH2:2].[CH2:3]=[O:4]
bonds: broken C2–C3, O4–H5; formed C1–H5
reaction energy: 21.0 ± 0.3 kcal/mol

reactant: OCO/C=C/[CH2:1][CH2:2][OH:3]
product: OCO/C=C/[CH:1]=[CH2:2].[OH2:3]
bonds: broken C1–H4, C2–O3; formed O3–H4
reaction energy: 6.1 ± 0.3 kcal/mol

reactant: OCO/[CH:2]=[CH:1]/CC[OH:3]
product: OCO[CH2:2][CH:1]1CC[O:3]1
bonds: broken O3–H4; formed C1–O3, C2–H4
reaction energy: 8.4 ± 0.3 kcal/mol

reactant: OCC/[CH:1]=[CH:2]/[O:3]CO
product: OCC[C:1]#[CH:2].OC[OH:3]
bonds: broken C1–H4, C2–O3; formed O3–H4
reaction energy: 25.9 ± 0.3 kcal/mol

---

reactant: [CH2:1]=[CH:2][O:3][CH2:4][F:5]
product: [CH:1]#[CH:2].[FH:5].[O:3]=[CH2:4]
bonds: broken C1–H6, C2–O3, C4–F5; formed F5–H6
reaction energy: 45.4 ± 0.4 kcal/mol

reactant: F[CH2:3][O:2]C=[CH2:1]
product: F[CH2:3][CH2:1]C=[O:2]
bonds: broken O2–C3; formed C1–C3
reaction energy: -12.2 ± 0.4 kcal/mol

reactant: C=[CH:1][O:2][CH2:3][F:4]
product: C=[CH:1][F:4].[O:2]=[CH2:3]
bonds: broken C1–O2, C3–F4; formed C1–F4
reaction energy: 18.8 ± 0.3 kcal/mol

reactant: FC[O:3][CH:2]=[CH2:1]
product: FC[OH:3].[CH:1]#[CH:2]
bonds: broken C1–H4, C2–O3; formed O3–H4
reaction energy: 34.4 ± 0.4 kcal/mol

reactant: O([CH:2]=[CH2:1])[CH2:3][F:4]
product: O1[CH:2]([CH2:1][F:4])[CH2:3]1
bonds: broken C3–F4; formed C1–F4, C2–C3
reaction energy: 11.0 ± 0.3 kcal/mol

reactant: C=[CH:1][O:2][CH2:3]F
product: C=[CH2:1].F[CH:3]=[O:2]
bonds: broken C1–O2, C3–H4; formed C1–H4
reaction energy: -0.6 ± 0.4 kcal/mol

---

reactant: C#CC/[CH:1]=C/[O:2][CH2:3][CH3:4]
product: C#CC[CH2:1]C=[O:2].[CH2:3]=[CH2:4]
bonds: broken O2–C3, C4–H5; formed C1–H5
reaction energy: 9.7 ± 0.3 kcal/mol

---

reactant: NC(=O)CO/C=C/[CH:1]1[CH2:2][O:3]1
product: NC(=O)CO/C=C/[CH2:1][CH:2]=[O:3]
bonds: broken C1–O3, C2–H4; formed C1–H4
reaction energy: -21.4 ± 0.7 kcal/mol

reactant: NC(=O)CO/[CH:1]=C/[CH:2]1[CH2:3][O:4]1
product: NC(=O)CO[CH2:1]/C=[CH:2]\[CH:3]=[O:4]
bonds: broken C2–O4, C3–H5; formed C1–H5
reaction energy: -19.0 ± 0.7 kcal/mol

reactant: NC(=O)CO/C=C/[CH:1]1[CH2:2][O:3]1
product: NC(=O)CO/C=C/[C:1]([CH3:2])=[O:3]
bonds: broken C1–H4, C2–O3; formed C2–H4
reaction energy: -32.0 ± 0.7 kcal/mol

---

reactant: C[C:4]#C[CH2:3][O:2]/C=[CH:1]\N
product: C[C:4](=C=[CH2:3])[CH:1](N)C=[O:2]
bonds: broken O2–C3; formed C1–C4
reaction energy: -16.6 ± 0.6 kcal/mol

---

reactant: C(=[CH2:1])[O:2][CH2:3][OH:4]
product: C([CH3:1])=[O:2].[CH2:3]=[O:4]
bonds: broken O2–C3, O4–H5; formed C1–H5
reaction energy: 5.6 ± 0.2 kcal/mol

reactant: C(O[CH:2]=[CH2:1])[OH:3]
product: C1O[CH2:2][CH2:1][O:3]1
bonds: broken O3–H4; formed C1–O3, C2–H4
reaction energy: -4.1 ± 0.2 kcal/mol

reactant: C=CO[CH2:1][OH:2]
product: C=CO[CH:1]=[O:2].[H:3][H:4]
bonds: broken C1–H3, O2–H4; formed H3–H4
reaction energy: 15.0 ± 0.2 kcal/mol

---

reactant: C#CC/[CH:1]=C/[O:2][CH2:3][CH:4]1CCC1
product: C#CC[CH2:1]C=[O:2].C1C[C:4](=[CH2:3])C1
bonds: broken O2–C3, C4–H5; formed C1–H5
reaction energy: 7.8 ± 0.4 kcal/mol

---

reactant: OC[CH2:4][CH2:3][O:2]C=[CH2:1]
product: C([CH3:1])=[O:2].OC[CH:4]=[CH2:3]
bonds: broken O2–C3, C4–H5; formed C1–H5
reaction energy: 6.6 ± 0.3 kcal/mol

reactant: C(CO[CH:2]=[CH2:1])C[OH:3]
product: C1CO[CH2:2][CH2:1][O:3]C1
bonds: broken O3–H4; formed C1–O3, C2–H4
reaction energy: -5.5 ± 0.3 kcal/mol

reactant: C=COC[CH2:1][CH2:2][OH:3]
product: C=COC[CH:1]=[CH2:2].[OH2:3]
bonds: broken C1–H4, C2–O3; formed O3–H4
reaction energy: 12.0 ± 0.3 kcal/mol

reactant: OCCC[O:3][CH:2]=[CH2:1]
product: OCCC[OH:3].[CH:1]#[CH:2]
bonds: broken C1–H4, C2–O3; formed O3–H4
reaction energy: 32.0 ± 0.3 kcal/mol

reactant: C=COC[CH2:1][CH2:2][OH:3]
product: C=COC[CH3:1].[CH2:2]=[O:3]
bonds: broken C1–C2, O3–H4; formed C1–H4
reaction energy: 16.7 ± 0.3 kcal/mol